Computed reactions and their energies (gas phase, electronic energies; products apart; machine-learned potential, ±1.1 kcal/mol)

reactant: O=[C:3]([CH2:2]C(/C=C/c1ccc(F)cc1)=[O:1])[NH2:4]
product: Fc1ccc(/C=C/C([OH:1])=[CH2:2])cc1.O=[C:3]=[NH:4]
bonds: broken C2–C3, N4–H5; formed O1–H5
reaction energy: +27 kcal/mol

reactant: O=C(CC([NH2:3])=[O:4])/[CH:2]=[CH:1]/c1ccc(F)cc1
product: O=C1CC(=[NH:3])[O:4][CH:1](c2ccc(F)cc2)[CH2:2]1
bonds: broken N3–H5; formed C1–O4, C2–H5
reaction energy: +11 kcal/mol